Calculated relative energies of isomers, kcal/mol (gas phase, no zero-point energy; best shapes found; ±0.6 kcal/mol)

NCCC1=[O+]C[BH-](Cl)C1  0.0
ClC12CC[NH2+]C[BH-](C1)O2  7.5
NCCC1(Cl)CBCO1  12.9
NC/C=C(\Cl)CBCO  30.4
NCCC1(Cl)C=[BH-]C[OH+]1  63.5

---

CC1ONC(=O)C1(C)C  0.0
CC1ON=C(O)C1(C)C  4.8
CC(C)C(C)ON=C=O  22.0
CC1[OH+]N=C([O-])C1(C)C  41.0
CC1(C)C(=O)C1(C)ON  54.0

---

C/C=C(\Br)C[Si](O)(O)O  0.0
C/C=C(\Br)C(O)[SiH](O)O  53.9
CC[C@@]1(Br)O[C@@H]1[SiH](O)O  62.2

---

CC(=N)/C(CC=O)=N\N  0.0
CC1=C(N=N)CCON1  38.6
C=C1NOCC/C1=N/N  42.1

---

[SiH3]SCC(Cl)CS  0.0
CC(Cl)(CS)S[SiH3]  0.6
[SiH3]SC(CS)CCl  1.3

---

OCN1CNC(O)C1  0.0
NCN(CO)CC=O  7.0
C=NC(O)CNCO  8.3